Substituent effects on [R]CSC(=O)CC(F)F, calculated (gas phase, electronic energies; closed-shell steps only; lowest routes found; ±3 kJ/mol)

R = methylsulfonyl: CS(=O)(=O)CSC(=O)CC(F)F → CS(=O)(=O)CS/C(O)=C/C(F)F

| R | barrier (kJ/mol) | reaction energy (kJ/mol) |
|---|---|---|
| methylsulfonyl | 231 | +62 |
| H | 285 | +85 |
| ethynyl | 291 | +74 |
| acetoxy | 293 | +73 |
| hydroxymethyl | 300 | +82 |